Computed reactions and their energies (gas phase, electronic energies; products apart; closed-shell steps only)

**N[C@@H]1BCCO[C@H]1O**
1. NC(BCCO)C=O; ΔE = 7.5 ± 0.6 kcal/mol


**C[C@@H](O)[C@@H](C/C=N\S)C(F)=S**
1. C=CN(S)S/C(F)=C/C(C)O; ΔE = 24.2 ± 0.8 kcal/mol  ([3,3] sigmatropic shift)
2. C[C@@H](O)[C@@H](C/C=[NH+]\[S-])C(F)=S; ΔE = 1.4 ± 0.8 kcal/mol  ([1,2] hydrogen shift)
3. C[C@@H](O)[C@H]1C[C@@H](N=S)S[C@@H]1F; ΔE = 3.2 ± 2.1 kcal/mol
4. C[C@H]1O[C@@H](NS)C[C@H]1C(F)=S; ΔE = -8.4 ± 0.8 kcal/mol
5. CC(O)/C(C/C=N\S)=C(/F)S; ΔE = 8.2 ± 0.8 kcal/mol  ([1,3] hydrogen shift)
6. C=CC(C/C=N\S)C(F)=S.O; ΔE = 14.4 ± 0.8 kcal/mol  (loss of water)
7. C[C@@H](O)[C@H]1C=CN(S)[C@@]1(F)S; ΔE = -4.3 ± 0.8 kcal/mol
8. C[C@@H](O)[C@@H](CCN=S)C(F)=S; ΔE = 15.8 ± 2.1 kcal/mol  ([1,3] hydrogen shift)
9. C.O=CC(C/C=N\S)C(F)=S; ΔE = 13.3 ± 0.8 kcal/mol  (loss of methane)


**C=NN(C)/C(C)=N/C**
1. C=N/N=C(\C)N(C)C; ΔE = -1.9 ± 0.6 kcal/mol  ([1,3] shift of a group)
2. C=C1N(C)CNN1C; ΔE = 3.7 ± 0.6 kcal/mol
3. [CH]NN(C)/C(C)=N/C; ΔE = 43.2 ± 0.6 kcal/mol  ([1,2] hydrogen shift)
4. C/N=N\C.C=C=NC; ΔE = 45.2 ± 0.6 kcal/mol